Calculated reactions, lowest barriers found (electronic energies, gas phase; products apart, ions in contact; closed-shell steps only; from a machine-learned potential)

Start: CCC(N)(S)SCS
- CCC([NH3+])([S-])SCS: Ea = 127 ± 2 kJ/mol, ΔE 48 ± 2 kJ/mol  ([1,3] hydrogen shift)
- CCC(N)=S.SCS: Ea = 135 ± 2 kJ/mol, ΔE 15 ± 2 kJ/mol
- CCC(=N)SCS.S: Ea = 162 ± 2 kJ/mol, ΔE 37 ± 2 kJ/mol  (loss of hydrogen sulfide)
- C=S.CCC(N)(S)S: Ea = 190 ± 2 kJ/mol, ΔE 106 ± 2 kJ/mol

Start: COc1ccc(C)n1C
- COC1=NC(C)(C)C=C1: Ea = 252 ± 3 kJ/mol, ΔE -16 ± 3 kJ/mol  ([1,5] shift of a group)
- C[C@@H]1C=C[C@@]2(CO2)N1C: Ea = 368 ± 3 kJ/mol, ΔE 109 ± 3 kJ/mol
- C=C1C=CC(OC)N1C: Ea = 369 ± 3 kJ/mol, ΔE 78 ± 3 kJ/mol  ([1,5] hydrogen shift)
- C=C=C/C=C(\NC)OC: Ea = 393 ± 3 kJ/mol, ΔE 181 ± 3 kJ/mol
- C=[N+]1[C-](C)C=CC1OC: Ea = 413 ± 9 kJ/mol, ΔE 192 ± 3 kJ/mol  ([1,3] hydrogen shift)
- CC1=CC=C=[N+]1C.C[O-]: Ea = 457 ± 9 kJ/mol, ΔE 456 ± 9 kJ/mol  (dissociation)
- C=O.Cc1cccn1C: Ea = 490 ± 3 kJ/mol, ΔE 48 ± 3 kJ/mol  (loss of formaldehyde)

Start: CC#C/C=C(/F)Cl
- F/C(Cl)=C/C1=CC1: Ea = 321 ± 2 kJ/mol, ΔE 89 ± 2 kJ/mol
- C=C=C=CC(F)Cl: Ea = 322 ± 2 kJ/mol, ΔE 47 ± 2 kJ/mol  ([1,5] hydrogen shift)

Start: C[C@@H]1CC[C@@](F)(S)O1
- CC(O)CCC(F)=S: Ea = 161 ± 2 kJ/mol, ΔE 42 ± 2 kJ/mol
- CCC(C)OC(F)=S: Ea = 333 ± 2 kJ/mol, ΔE 18 ± 2 kJ/mol

Start: CCNPCBr
- C=[PH](Br)NCC: Ea = 188 ± 2 kJ/mol, ΔE 22 ± 2 kJ/mol  ([1,2] shift of a group)
- CCN.P=CBr: Ea = 247 ± 2 kJ/mol, ΔE 142 ± 2 kJ/mol
- CPNC(C)Br: Ea = 325 ± 2 kJ/mol, ΔE -30 ± 2 kJ/mol
- C=C.NPCBr: Ea = 336 ± 2 kJ/mol, ΔE 79 ± 2 kJ/mol  (loss of ethylene)

Start: F[C@@]1(N2CSC2)C[C@H]1Br
- C=CC(F)(Br)N1CSC1: Ea = 136 ± 3 kJ/mol, ΔE -51 ± 3 kJ/mol
- BrC1C=C1N1CSC1.F: Ea = 226 ± 3 kJ/mol, ΔE 117 ± 3 kJ/mol  (loss of hydrogen fluoride)

Start: C/C(ON)=C1\OC1C
- CC1=C([O-])C(C)[NH2+]O1: Ea = 105 ± 2 kJ/mol, ΔE 1 ± 2 kJ/mol  ([1,5] shift of a group)

Start: CC(N)COC(=S)N(C)S
- CC(N)CO/C(S)=[N+](\C)[S-]: Ea = 106 ± 3 kJ/mol, ΔE 75 ± 3 kJ/mol  ([1,4] hydrogen shift)
- CC([NH3+])[CH-]OC(=S)N(C)S: Ea = 301 ± 3 kJ/mol, ΔE 254 ± 3 kJ/mol  ([1,3] hydrogen shift)
- CC=N.COC(=S)N(C)S: Ea = 392 ± 3 kJ/mol, ΔE 98 ± 3 kJ/mol